Isomers by computed energy, kcal/mol (electronic energies, gas phase; best shapes found; from a machine-learned potential)

C=C(CC)C(=O)CCCCl  0.0
C=C(CC)C(=O)C(Cl)CC  2.2 ± 0.7
C=C(CC)[C@]1(O)CC[C@@H]1Cl  19.1 ± 0.7
CC[C@]1(C)O[C@]12CC[C@@H]2Cl  25.0 ± 0.7

CC1=C(F)C(C)(Cl)SC1  0.0
C=C1CS[C@H](C)[C@@]1(F)Cl  3.4 ± 0.7
C=C1SC(C)(C)C1(F)Cl  14.1 ± 0.6
C=C(C)C(F)(Cl)C(C)=S  19.3 ± 0.6
C=C(C)C(F)(Cl)C(=C)S  21.2 ± 0.6
C=C1C[C@](C)(S)[C@]1(F)Cl  23.6 ± 0.6
C=C1C[C@](C)(S)[C@@]1(F)Cl  24.9 ± 0.6

CC1=C(Cl)N(C)CC1C  0.0
[CH2-][N+]1=C(Cl)[C@H](C)[C@H](C)C1  27.2 ± 0.6
CC1=C(Cl)[NH+](C)C[C-]1C  42.6 ± 0.6

C[S+](C(=O)CC#N)C(C)(C)C  0.0
C[S+](C(=O)C=C=N)C(C)(C)C  3.7 ± 0.8
C[S+](CC(=O)C#N)C(C)(C)C  5.6 ± 0.8

CC1=CC(C)N=C(N)O1  0.0
CC(=O)/C=C(/C)NC=N  0.8 ± 0.6
CC1=CC(C)NC(=N)O1  3.0 ± 0.6
C=C=CC(C)NC(N)=O  13.4 ± 0.6
C=C/C=C(/C)OC(=N)N  17.7 ± 0.6
C/C(O)=C/C(C)N=C=N  18.6 ± 0.6
C/C(=C/C(C)N)OC#N  31.5 ± 0.6

C=C=NC(=C)C(=O)C(C)=N  0.0
C=C=NC(=C)C1=C(C)NO1  56.3 ± 0.7
C=C=N/C(C)=C1\ONC1=C  56.8 ± 0.7

ClC1=NSS1  0.0
S=NC(=S)Cl  26.3 ± 2.0
ClSC1=NS1  27.6 ± 0.4

C[C@]1(S)CSC[C@@H]1O  0.0
CSCCOC(C)=S  12.5 ± 0.6
CC(=S)CSCCO  19.4 ± 0.6
C=C(S)CSCCO  19.9 ± 0.6

CCC(OC(=O)F)C(=O)OC  0.0
CC/C(OC(=O)F)=C(\O)OC  30.4 ± 0.8
CCC1=C(OC)OC(O)(F)O1  33.7 ± 0.8

N#CCOC=O  0.0
N#CC(=O)CO  10.0 ± 0.4
N#CC(O)C=O  10.7 ± 0.4
N#C[C@H]1O[C@@H]1O  26.4 ± 0.4